Computed activation energies (electronic energies, gas phase; relative to separate molecules; machine-learned potential)

# C=CC[C@H](Cl)[C@H](Cl)SCl
  C=CC/C(Cl)=C/SCl.Cl   activation energy 50.0 ± 0.7 kcal/mol
  [CH2-]C1CC(Cl)C(Cl)[S+]1Cl   activation energy 52.4 ± 2.1 kcal/mol
  CC1CC(Cl)[C-](Cl)[S+]1Cl   activation energy 54.8 ± 2.1 kcal/mol
  C=C/C=C\C(Cl)SCl.Cl   activation energy 57.2 ± 0.6 kcal/mol
  C=C/C=C/C(Cl)SCl.Cl   activation energy 57.6 ± 0.6 kcal/mol
  C=CCC(Cl)C(=S)Cl.Cl   activation energy 62.4 ± 0.6 kcal/mol
  C=CC/C=C(\Cl)SCl.Cl   activation energy 63.5 ± 0.7 kcal/mol


# C[C@H](O)C#C[C@H](O)OCO
  CC(O)C=C=CO.O=CO   activation energy 42.6 ± 0.4 kcal/mol
  CC(O)C#CC=O.OCO   activation energy 49.1 ± 0.4 kcal/mol
  C=O.CC(O)C#CC(O)O   activation energy 50.2 ± 0.4 kcal/mol


# NC(=O)CCOCCl
  N=C(O)CCOCCl   activation energy 46.9 ± 0.6 kcal/mol
  N/C(O)=C\COCCl   activation energy 66.6 ± 0.6 kcal/mol
  N[C@]1(O)CCO[C@@H]1Cl   activation energy 74.6 ± 0.6 kcal/mol
  CCOCCl.N=C=O   activation energy 87.1 ± 0.6 kcal/mol
  O=C(CCO)NCCl   activation energy 95.5 ± 0.6 kcal/mol


# N/C(=C\O)CO.PCC1N=NO1
  N=C(CO)[C@H](O)N1N[C@@H](CP)O1   activation energy 35.5 ± 0.8 kcal/mol